Partners for O=[N+]([O-])/C=C/C1CC1: lowest calculated barriers found (gas phase, no zero-point energy; reactants and products apart; closed-shell steps only)

barrier and reaction energy in eV
hydroxyborane → [O-]/[N+](=C/CC1CC1)OBO   0.77 ± 0.03   -2.04 ± 0.03
phosphine → C(=C\N1O[PH3]O1)/C1CC1   1.41 ± 0.03   0.00 ± 0.03
methanethiol → CSON(O)/C=C/C1CC1   1.51 ± 0.09   0.59 ± 0.03
methanol → CO[N+]([O-])(O)/C=C/C1CC1   2.15 ± 0.03   1.45 ± 0.03
hydrogen fluoride → F/C=C/C1CC1.O=NO   2.63 ± 0.03   0.35 ± 0.03